Calculated relative energies of isomers, kJ/mol (gas phase, no zero-point energy; best shapes found; from a machine-learned potential, ±3 kJ/mol)

| isomer | energy |
|---|---|
| CNn1sc(=O)c(C)c1F | 0 |
| C=C(C(=O)S)/C(F)=N/NC | 15 |
| C=C(C(O)=S)/C(F)=N/NC | 30 |
| CN/N=C(\F)C1(C)SC1=O | 40 |

| isomer | energy |
|---|---|
| CO[C@@H]1C(=O)CC[C@@]1(C)CO | 0 |
| C/C=C(O)\C(OC)=C(\C)CO | 104 |
| CO/C(=C(\C)CO)C1(O)CC1 | 151 |

| isomer | energy |
|---|---|
| CC(=O)c1ccc(C#N)cc1 | 0 |
| N#Cc1ccc(CC=O)cc1 | 34 |
| N#Cc1ccc(C2CO2)cc1 | 120 |
| N#CC12C=CC(=COC1)C=C2 | 395 |

| isomer | energy |
|---|---|
| C=C1CBCC1(C)C=O | 0 |
| C[C@@]12CBC[C@H]1CC2=O | 93 |
| BC(=O)CC(=C)C(=C)C | 97 |
| BCC1(C)C(=C)CC1=O | 115 |
| BCC1(C)C(=C)C=C1O | 158 |